Calculated barriers (gas phase, no zero-point energy; machine-learned potential, ±0.6 kcal/mol)

# C=C(O)N1C=CC1CF
→ C=C(O)/N=C/C=C/CF: barrier 24 kcal/mol  (ring opening)
→ C\C(O)=N/C=C\C=C\F: barrier 34 kcal/mol
→ C=C=O.FCC1C=CN1: barrier 40 kcal/mol  (loss of ketene)
→ C/C(O)=N/C=C\C=C\F: barrier 42 kcal/mol
→ C=C=O.FCC1CC=N1: barrier 43 kcal/mol  (loss of ketene)
→ CC(=O)N1C=CC1CF: barrier 45 kcal/mol  ([1,3] hydrogen shift)
→ C/C(O)=[N+]1/C=C[C-]1CF: barrier 61 kcal/mol  ([1,4] hydrogen shift)